Calculated reactions, lowest barriers found (electronic energies, gas phase; relative to separate molecules; products apart, ions in contact; machine-learned potential)

Br.COC(=O)OC[Si](C)(C)C

| product | barrier (kcal/mol) | reaction energy (kcal/mol) |
|---|---|---|
| COC(O)(Br)OC[Si](C)(C)C | 14.2 ± 0.8 | 8.4 ± 0.8 |
| COC(=O)Br.C[Si](C)(C)CO | 32.4 ± 0.8 | 13.7 ± 0.8 |
| CO.C[Si](C)(C)COC(=O)Br | 33.4 ± 0.8 | 12.3 ± 0.8 |
| CO.C[Si](C)(C)COC#[O+].[Br-] | 80.8 ± 2.2 | 76.6 ± 2.1 |

Br.COC(=O)OCCCl

| product | barrier (kcal/mol) | reaction energy (kcal/mol) |
|---|---|---|
| COC(O)(Br)OCCCl | 17.2 ± 0.6 | 11.4 ± 0.7 |
| COC(=O)Br.OCCCl | 33.8 ± 0.7 | 10.5 ± 0.7 |
| CO.O=C(Br)OCCCl | 33.8 ± 0.6 | 14.0 ± 0.7 |

Br.COC(=O)OCF

| product | barrier (kcal/mol) | reaction energy (kcal/mol) |
|---|---|---|
| COC(O)(Br)OCF | 19.9 ± 0.6 | 9.7 ± 0.6 |
| CO.O=C(Br)OCF | 36.3 ± 0.6 | 15.0 ± 0.6 |
| COC(=O)Br.OCF | 36.9 ± 0.6 | 11.3 ± 0.6 |
| CBr.O=C(O)OCF | 57.1 ± 0.6 | -6.3 ± 0.6 |

C=C(C)COC(=O)OC.Cl

| product | barrier (kcal/mol) | reaction energy (kcal/mol) |
|---|---|---|
| C=C(C)COC(O)(Cl)OC | 20.1 ± 0.7 | 12.5 ± 0.7 |
| COC(=O)OCC(C)(C)Cl | 33.5 ± 0.7 | -20.7 ± 0.7 |
| C=C(C)CO.COC(=O)Cl | 36.9 ± 0.7 | 12.8 ± 0.7 |
| C=C(C)COC(=O)Cl.CO | 37.6 ± 0.7 | 13.7 ± 0.7 |
| COC(=O)OCC(C)CCl | 43.8 ± 0.7 | -18.4 ± 0.7 |

C=CCOC(=O)OC.Cl

| product | barrier (kcal/mol) | reaction energy (kcal/mol) |
|---|---|---|
| C=CCOC(O)(Cl)OC | 20.6 ± 0.6 | 10.9 ± 0.6 |
| C=CCO.COC(=O)Cl | 37.2 ± 0.7 | 12.8 ± 0.6 |
| C=CCOC(=O)Cl.CO | 38.2 ± 0.7 | 13.9 ± 0.6 |
| COC(=O)OCC(C)Cl | 38.7 ± 0.6 | -21.6 ± 0.6 |
| COC(=O)OCCCCl | 43.0 ± 0.6 | -20.0 ± 0.6 |

COC(=O)OCCC(=O)O.Cl

| product | barrier (kcal/mol) | reaction energy (kcal/mol) |
|---|---|---|
| COC(=O)OCCC(O)(O)Cl | 25.8 ± 0.8 | 3.2 ± 0.8 |
| CO.O=C(O)CCOC(=O)Cl | 39.1 ± 0.8 | 14.3 ± 0.8 |
| CCl.O=C(O)CCOC(=O)O | 63.2 ± 0.8 | -3.9 ± 0.8 |

COC(=O)OCS(C)=O.Cl

| product | barrier (kcal/mol) | reaction energy (kcal/mol) |
|---|---|---|
| COC(O)(Cl)OCS(C)=O | 24.9 ± 0.7 | 7.7 ± 0.7 |
| COC(=O)Cl.CS(=O)CO | 39.0 ± 0.7 | 7.0 ± 0.7 |

COC(=O)OCO.Cl

| product | barrier (kcal/mol) | reaction energy (kcal/mol) |
|---|---|---|
| COC(O)(Cl)OCO | 25.0 ± 0.6 | 14.7 ± 0.6 |
| COC(=O)Cl.OCO | 38.5 ± 0.6 | 12.8 ± 0.6 |